Substituent effects on [R]CN=C with vinyl alcohol (addition), calculated (gas phase, no zero-point energy; relative to separate molecules; lowest routes found; from a machine-learned potential, ±0.5 kcal/mol)

R = acetyl: C=CO.C=NCC(C)=O → CC(=O)CN(C)CC=O

R,barrier / kcal/mol,reaction energy / kcal/mol
H,35.4,-21.6
oxiranyl,37.2,-21.0
bromo,38.7,-24.1
acetyl,43.6,-21.5
cyano,45.3,-22.5
chloro,46.4,-19.8